CO with 6 partners: lowest calculated barriers found (electronic energies, gas phase; reactants and products apart; closed-shell steps only; from a machine-learned potential)

| partner | products | barrier (kJ/mol) | reaction energy (kJ/mol) |
|---|---|---|---|
| nitrone | COCN(C)O | 98 ± 2 | -61 ± 2 |
| hydroxyborane | COBO.[H][H] | 99 ± 1 | -120 ± 1 |
| formic acid | COC(O)O | 154 ± 1 | -12 ± 1 |
| 2-methoxybutadiene | C=CC(C)(OC)OC | 193 ± 1 | -72 ± 1 |
| 1,3-butadiene | C/C=C\CCO | 198 ± 8 | -104 ± 1 |
| hydrazine | CNN.O | 316 ± 2 | -40 ± 1 |